Addition, calculated (gas phase, electronic energies; relative to separate molecules; closed-shell steps only; from a machine-learned potential, ±3 kJ/mol)

(barrier, reaction energy; kJ/mol)
CC#C/C=C/CCl.O | CC#CC(O)CCCl | 243 | -42
O=C/C=C/CCl.P | OC(P)/C=C/CCl | 185 | -44
BO.ClC/C=C/c1cccs1 | OBC(CCCl)c1cccs1 | 78 | -135
C=P.ClC/C=C/CCl | CPC(/C=C\Cl)CCl | 67 | -127
ClC/C=C\Br.c1ccoc1 | Cl/C=C/[C@H](Br)[C@H]1CC=CO1 | 190 | -39
C=CO.CC/C=C/CCl | CCC(CC=O)CCCl | 124 | -128
C/C=C\CCl.Oc1ccccc1 | C=C[C@H](CCl)[C@H]1CC=CC=C1O | 222 | +51
ClC/C=C/c1cccs1.[SiH4] | [SiH3][C@H]1C=C[C@H](/C=C/CCl)S1 | 193 | -21
C=P.ClC/C=C/CCl | C=PC(CCl)CCCl | 125 | -111
C=CO.CP(C)/C=C/CCl | CP(C)C(/C=C/Cl)CCO | 171 | -85
Cl.F/C=C\CCl | FC(Cl)CCCl | 166 | -89
CC(=O)O/C=C\CCl.O | CC(=O)OCC(O)CCl | 261 | -65
CC(=O)O.F/C=C\CCl | C=C(O)OC(F)CCCl | 212 | +18
CO.O=[N+]([O-])/C=C/CCl | COC(CCCl)[N+](=O)[O-] | 226 | -98
C=C(C)/C=C/CCl.O=CO | C/C(=C/CCCl)CC(=O)O | 180 | -107
C=CCCl.[N-]=[N+]=N | [N-]=[N+]=NCCCCl | 112 | -85
C=CC=C.N#CC/C=C\CCl | C=CCCN=C=C/C=C\CCl | 187 | +13
Cl.FC(F)(F)O/C=C/CCl | FC(F)(F)OCC(Cl)CCl | 192 | -78